Addition, calculated barrier and reaction energy (electronic energies, gas phase; relative to separate molecules; closed-shell steps only; ±0.8 kcal/mol)

(barrier, reaction energy; kcal/mol)
- Clc1nc[nH]n1.S=C1CCC=N1 → SC1=NC(c2nc(Cl)n[nH]2)CC1: 56.6, -28.2
- COBC(C)C.Cl/C=N/Cl → COB(C(C)C)N(Cl)CCl: 26.4, -46.2
- C=P.CC(Cl)OS(C)(=O)=O → C=S(=O)(OCP)OC(C)Cl: 59.2, 36.5
- C=C/N=C(/Cl)Br.CC(O)(S)CN → CC(S)(CN)OCC/N=C(/Cl)Br: 59.9, -11.0
- Br.CCOS(C)(=O)=O → CCOS(C)(O)OBr: 66.3, 63.4
- O/C=C(\O)CCl.O=CC1C=N1 → O=C[C@H]1N[C@@H]1[C@H](O)C(=O)CCl: 14.6, -41.2
- CCO.CCOS(C)(=O)=O → CCOS(C)(=O)(O)OCC: 46.2, 37.1
- CC1C=C1CS.N=CCCBr → C[C@H]1C[C@]1(CS)N/C=C\CBr: 21.6, -45.6
- FC1=NCC1.O/N=C1/CNN1 → ON(C1=NNC1)C1(F)CCN1: 28.0, -15.3
- C#CC(C)Br.OC1=C(S)CN1 → C=C([C@H](C)Br)[C@]1(S)CN=C1O: 25.8, -49.6